Lowest calculated barriers found (gas phase, electronic energies; reactants and products apart; closed-shell steps only; machine-learned potential)

**C#CC/C=C/C=C.CBC**
* C#CCC(CC=C)B(C)C, barrier 5.8 ± 0.7 kcal/mol, reaction energy -27.4 ± 0.7 kcal/mol  (addition)
* C#CCC/C=C/CB(C)C, barrier 44.6 ± 0.8 kcal/mol, reaction energy -30.7 ± 0.7 kcal/mol  (addition)
* C#CCC(/C=C/C)B(C)C, barrier 47.1 ± 0.7 kcal/mol, reaction energy -31.2 ± 0.7 kcal/mol  (addition)
* C#CC/C=C/CCBCC, barrier 54.3 ± 0.7 kcal/mol, reaction energy -14.4 ± 0.7 kcal/mol
* C#CC/C=C/C(C)CBC, barrier 81.9 ± 0.7 kcal/mol, reaction energy -18.4 ± 0.7 kcal/mol  (addition)

**CC/N=C1\NS1.FC1C=CC1=S**
* C/C=N/[C@@]1([C@]2(S)C=C[C@@H]2F)NS1, barrier 34.2 ± 0.8 kcal/mol, reaction energy -29.8 ± 0.8 kcal/mol  (addition)
* CCNC1(SC2=CC=C2F)NS1, barrier 51.9 ± 0.9 kcal/mol, reaction energy +13.8 ± 0.9 kcal/mol  (addition)

**C#CC/C=C/C.O**
* C=C(O)C/C=C/C, barrier 52.4 ± 0.3 kcal/mol, reaction energy -30.6 ± 0.3 kcal/mol  (addition)
* C#CCCC(C)O, barrier 56.5 ± 0.3 kcal/mol, reaction energy -14.2 ± 0.3 kcal/mol  (addition)
* C/C=C/C/C=C/O, barrier 57.0 ± 0.3 kcal/mol, reaction energy -26.7 ± 0.3 kcal/mol  (addition)
* C#CCC(O)CC, barrier 59.5 ± 0.3 kcal/mol, reaction energy -14.3 ± 0.3 kcal/mol  (addition)

**C=C/C=C\NC(C)=O.C=P**
* C=CC(/C=N/C(C)=O)PC, barrier 22.3 ± 0.7 kcal/mol, reaction energy -19.2 ± 0.7 kcal/mol  (addition)
* CPCC=C=CNC(C)=O, barrier 28.4 ± 0.7 kcal/mol, reaction energy -13.5 ± 0.7 kcal/mol  (addition)
* C=C/C=C\N(CP)C(C)=O, barrier 47.5 ± 0.7 kcal/mol, reaction energy -14.4 ± 0.7 kcal/mol  (addition)

**C(/C=C\C1CO1)=C/c1ccccc1**
* C1=CC2=CC=C[C@@H]([C@H]3CO3)[C@@H]2C=C1, barrier 41.9 ± 0.6 kcal/mol, reaction energy +8.0 ± 0.5 kcal/mol  (ring closure (ring of 6))
* OC/C=C\C=C=Cc1ccccc1, barrier 45.6 ± 2.1 kcal/mol, reaction energy +0.1 ± 0.6 kcal/mol
* CC(=O)/C=C\C=C/c1ccccc1, barrier 65.0 ± 2.1 kcal/mol, reaction energy -29.5 ± 0.5 kcal/mol

**C/C=C/N**
* CC[C]N, barrier 63.7 ± 0.3 kcal/mol, reaction energy +33.0 ± 0.3 kcal/mol  ([1,2] hydrogen shift)
* CCC=N, barrier 66.8 ± 0.3 kcal/mol, reaction energy -2.2 ± 0.3 kcal/mol  ([1,3] hydrogen shift)
* C/[C-]=C/[NH3+], barrier 73.0 ± 0.3 kcal/mol, reaction energy +68.7 ± 0.3 kcal/mol  ([1,3] hydrogen shift)
* NC1CC1, barrier 79.5 ± 0.3 kcal/mol, reaction energy +10.7 ± 0.3 kcal/mol
* C=CCN, barrier 80.3 ± 0.3 kcal/mol, reaction energy +6.2 ± 0.3 kcal/mol  ([1,3] hydrogen shift)
* C=CC=N.[H][H], barrier 93.3 ± 0.3 kcal/mol, reaction energy +32.5 ± 0.3 kcal/mol  (loss of hydrogen)

**C=C(C)N.O**
* CC(C)(N)O, barrier 41.3 ± 0.3 kcal/mol, reaction energy -15.6 ± 0.3 kcal/mol  (addition)
* C=C(C)O.N, barrier 59.0 ± 0.3 kcal/mol, reaction energy +2.6 ± 0.3 kcal/mol
* CC(N)CO, barrier 68.7 ± 0.4 kcal/mol, reaction energy -7.7 ± 0.3 kcal/mol  (addition)

**F/C=C/C=C/C1CC1**
* F[C@@H]1C=C[C@H]1C1CC1, barrier 38.1 ± 0.6 kcal/mol, reaction energy +9.7 ± 0.6 kcal/mol  (ring closure (ring of 4))
* CCC=C=C/C=C/F, barrier 60.1 ± 2.1 kcal/mol, reaction energy +4.9 ± 0.6 kcal/mol
* C=C(C)/C=C/C=C/F, barrier 73.7 ± 2.1 kcal/mol, reaction energy -13.0 ± 0.6 kcal/mol
* FC/C=C\[C@H]1[C@H]2C[C@@H]12, barrier 76.4 ± 0.6 kcal/mol, reaction energy +23.1 ± 0.6 kcal/mol
* C#C/C=C/C1CC1.F, barrier 77.0 ± 0.6 kcal/mol, reaction energy +25.4 ± 0.6 kcal/mol  (loss of hydrogen fluoride)
* C=C/C=C\C/C=C/F, barrier 79.4 ± 0.6 kcal/mol, reaction energy -4.4 ± 0.6 kcal/mol
* FC/C=C\[C@@H]1[C@H]2C[C@@H]12, barrier 81.6 ± 0.6 kcal/mol, reaction energy +21.7 ± 0.6 kcal/mol

**FC(F)(F)c1ccc(/C=C\C=C/S)cc1**
* FC(F)(F)c1ccc(C/C=C\C=S)cc1, barrier 26.3 ± 1.1 kcal/mol, reaction energy +1.2 ± 1.1 kcal/mol  ([1,5] hydrogen shift)
* FC(F)(F)C1=C[C@@H]2[C@@H](C=C1)C=C[C@@H]2C=S, barrier 64.5 ± 1.1 kcal/mol, reaction energy +27.5 ± 1.1 kcal/mol

**C=C/C=C/CCl.O=CO**
* CC(/C=C/CCl)OC=O, barrier 35.7 ± 0.6 kcal/mol, reaction energy -13.8 ± 0.6 kcal/mol  (addition)
* O[C@@H]1CC=C[C@@H](CCl)O1, barrier 36.4 ± 0.6 kcal/mol, reaction energy -10.9 ± 0.6 kcal/mol  ([4+2] cycloaddition)
* O[C@@H]1OCC=C[C@H]1CCl, barrier 38.0 ± 0.6 kcal/mol, reaction energy -9.8 ± 0.6 kcal/mol  ([4+2] cycloaddition)
* O=COCC/C=C/CCl, barrier 41.1 ± 0.6 kcal/mol, reaction energy -11.5 ± 0.6 kcal/mol  (addition)
* O=C(O)C/C=C\CCCl, barrier 42.7 ± 0.7 kcal/mol, reaction energy -25.1 ± 0.7 kcal/mol  (addition)
* C/C=C\C(CCl)C(=O)O, barrier 45.5 ± 0.7 kcal/mol, reaction energy -24.9 ± 0.6 kcal/mol  (addition)

**C=C(C)C=O.O=[N+]([O-])O**
* CC1(C=O)CON(O)O1, barrier 29.1 ± 0.6 kcal/mol, reaction energy -5.5 ± 0.7 kcal/mol  ([3+2] cycloaddition)
* CC(C)(C=O)O[N+](=O)[O-], barrier 31.0 ± 0.6 kcal/mol, reaction energy -13.6 ± 0.6 kcal/mol  (addition)
* CC(C=O)(CO)[N+](=O)[O-], barrier 49.9 ± 0.7 kcal/mol, reaction energy -37.6 ± 0.6 kcal/mol
* CC(C=O)CO[N+](=O)[O-], barrier 51.9 ± 0.6 kcal/mol, reaction energy -11.0 ± 0.6 kcal/mol  (addition)
* C=C(C)C1OON(O)O1, barrier 56.1 ± 0.6 kcal/mol, reaction energy +53.5 ± 0.6 kcal/mol  ([3+2] cycloaddition)

**C/C=C/C(=O)OC.CBC**
* COC(=O)CC(C)B(C)C, barrier 8.1 ± 0.7 kcal/mol, reaction energy -30.9 ± 0.7 kcal/mol  (addition)
* CBC(C(=O)OC)C(C)C, barrier 17.8 ± 0.7 kcal/mol, reaction energy -19.0 ± 0.7 kcal/mol
* CBO/C(=C\C(C)C)OC, barrier 39.6 ± 0.7 kcal/mol, reaction energy -23.2 ± 0.7 kcal/mol
* C.C/C=C/C(=O)OB(C)C, barrier 43.5 ± 0.7 kcal/mol, reaction energy -46.4 ± 0.7 kcal/mol
* CBCC(O)(/C=C/C)OC, barrier 65.1 ± 0.7 kcal/mol, reaction energy +7.1 ± 0.7 kcal/mol  (addition)
* C/C=C([BH-](C)C)/C(O)=[O+]/C, barrier 72.0 ± 0.7 kcal/mol, reaction energy +33.0 ± 0.7 kcal/mol  (addition)
* C/C=C(/C#[O+])[BH-](C)C.CO, barrier 79.1 ± 0.7 kcal/mol, reaction energy +40.9 ± 0.7 kcal/mol